Isomers, calculated energies in kcal/mol (gas phase, no zero-point energy; best shapes found; ±0.4 kcal/mol)

C=C(C)C(O)(CC)CO < C=C(CC)C(C)(O)CO < CC/C(CO)=C(/C)CO < CC[C@@H](CO)[C@@]1(C)CO1 < CC[C@@]1([C@H](C)CO)CO1
0.0, 1.3, 6.4, 12.1, 13.9